Isomers by computed energy, kcal/mol (gas phase, electronic energies; best shapes found; ±0.6 kcal/mol)

| isomer | energy |
|---|---|
| CC1=C([C@H](C)Br)[C@@H](C)CO1 | 0.0 |
| C/C=C1/[C@@H](C)CO[C@]1(C)Br | 2.1 |
| C[C@@H]1OC[C@H](C)/C1=C/CBr | 8.3 |
| C=C(C)/C(=C/C)C(C)(O)Br | 16.1 |
| C=C(Br)/C(=C\C)C(C)CO | 20.9 |

| isomer | energy |
|---|---|
| NC1OCCC1=C=S | 0.0 |
| S=C=C1CCONC1 | 36.5 |
| C=CC(=C=S)CNO | 45.1 |

| isomer | energy |
|---|---|
| CC(=O)C(C)(S)NS | 0.0 |
| C/C(=[NH+]/[S-])C(C)(O)S | 3.0 |
| C[C@]1(NS)S[C@@]1(C)O | 5.9 |
| CC(=O)C(C)([S-])[NH2+]S | 16.8 |

| isomer | energy |
|---|---|
| CC(O)(Br)/C=C/C#N | 0.0 |
| C/C(O)=C\C(Br)C#N | 4.0 |
| C/C(Br)=C/C(O)C#N | 9.1 |
| CC(O)(Br)C=C=C=N | 37.2 |